Calculated relative energies of isomers, kcal/mol (electronic energies, gas phase; best shapes found)

| isomer | energy |
|---|---|
| CSC(F)/C(C)=N\C=O | 0.0 |
| CS/C(F)=C(C)\N=C/O | 5.9 ± 0.6 |
| C/C(=N/C(C)O)C(F)=S | 7.8 ± 0.6 |
| CS[C@]1(F)C(C)=N[C@H]1O | 13.7 ± 0.6 |

---

| isomer | energy |
|---|---|
| NC(=O)C1C/C(=C/O)C1=O | 0.0 |
| NC(=O)[C@H]1C[C@@H](C=O)C1=O | 0.8 ± 0.7 |
| NC(=O)C1CC(C=O)=C1O | 5.8 ± 0.7 |

---

| isomer | energy |
|---|---|
| C=C1C(C)=CCCN1C | 0.0 |
| CC1=C(C)N(C)CC=C1 | 3.5 ± 0.6 |
| C=C/C=C(C)\C(C)=N\C | 15.4 ± 0.6 |
| C=[N+]1CCC=C(C)[C-]1C | 23.5 ± 0.6 |
| C=C1[C-](C)C=CC[NH+]1C | 45.0 ± 0.6 |

---

| isomer | energy |
|---|---|
| C[C@H](F)[C@@H](O)NS | 0.0 |
| C[C@H](F)[C@H](S)NO | 26.4 ± 0.5 |
| C[C@H](F)[C@H]([S-])[NH2+]O | 38.0 ± 0.5 |

---

| isomer | energy |
|---|---|
| C=C/[O+]=C\OC | 0.0 |
| C/[O+]=C/C1CO1 | 23.2 ± 0.2 |
| C=[O+]/C=C/OC | 26.6 ± 0.2 |
| COCC1C=[O+]1 | 44.6 ± 0.3 |
| CO[C]C1C[OH+]1 | 69.0 ± 0.3 |

---

| isomer | energy |
|---|---|
| C=C(N)/C=C/PC | 0.0 |
| C=C(N)/C=C\PC | 2.0 ± 0.5 |
| CPC1C=C(N)C1 | 9.6 ± 0.5 |
| CPC(C)C=C=N | 9.8 ± 0.5 |

---

| isomer | energy |
|---|---|
| C=C1[C@H](O)O[Si@@H](CC)[C@@H]1CC | 0.0 |
| O[C@@H]1OCC[C@H]2[SiH2]CCC[C@H]21 | 17.2 ± 0.8 |
| C[C@]12CC[SiH2][C@@H]1CCO[C@H]2O | 20.7 ± 0.8 |
| C=C1[C@H]([SiH2]CC)CCO[C@H]1O | 37.6 ± 0.8 |
| CC[SiH2]C(CC=O)/C(C)=C\O | 42.1 ± 0.8 |
| C=C(C=O)C(CCO)[SiH2]CC | 42.3 ± 0.8 |
| C=CC([SiH2]CC)C(=C)C(O)O | 48.0 ± 0.8 |
| C=C1[C@H]([SiH2]CC)C[CH-][OH+][C@H]1O | 122.1 ± 0.8 |

---

| isomer | energy |
|---|---|
| Cc1ccncc1 | 0.0 |
| C=C/C(C)=C\C#N | 24.9 ± 0.5 |
| CC1=CCN=C=C1 | 73.4 ± 0.5 |
| CC1=C[C]N=CC1 | 81.1 ± 0.5 |
| CC1=CC=N[C]C1 | 84.1 ± 0.5 |
| CC1=CC2=NCC12 | 98.5 ± 0.5 |

---

| isomer | energy |
|---|---|
| CNC(=N)C1(C)CNCN1 | 0.0 |
| C=NCC(C)(N)C(=N)NC | 7.9 ± 0.7 |
| C=NC(C)(CN)C(=N)NC | 10.3 ± 0.7 |
| CNC/N=C(\C)C(=N)NC | 10.5 ± 0.7 |
| C=NCNC(C)C(=N)NC | 16.4 ± 0.7 |

---

| isomer | energy |
|---|---|
| CC(=O)[C@H](C)[C@H](C)S | 0.0 |
| C[C@@H]1S[C@](C)(O)[C@@H]1C | 6.7 ± 0.6 |
| C/C(O)=C(\C)C(C)S | 9.5 ± 0.6 |
| C=C(O)[C@H](C)[C@H](C)S | 12.2 ± 0.6 |